Calculated reactions, lowest barriers found (electronic energies, gas phase; reactants and products apart; closed-shell steps only; machine-learned potential, ±3 kJ/mol)

{
 "reactant": "CC1=NCC=NN1C",
 "reactions_kj_mol": [
  {
   "product": "C=C/N=N/C.CC#N",
   "reaction_energy": 115,
   "barrier": 233,
   "type": "retro-[4+2] cycloaddition"
  },
  {
   "product": "C=C1NCC=NN1C",
   "reaction_energy": 59,
   "barrier": 264,
   "type": "[1,3] hydrogen shift"
  },
  {
   "product": "CC1=NC[C]NN1C",
   "reaction_energy": 181,
   "barrier": 337,
   "type": "[1,2] hydrogen shift"
  },
  {
   "product": "C=C1N(C)NC2CN12",
   "reaction_energy": 164,
   "barrier": 356
  }
 ]
}

* * *

{
 "reactant": "C/C=C(/C)O.N/C(S)=C1\\CO1",
 "reactions_kj_mol": [
  {
   "product": "C/C=C(/C)O.N=C(S)C1CO1",
   "reaction_energy": -80,
   "barrier": 75
  },
  {
   "product": "CC[C@](C)(O)[C@@]1(C(N)=S)CO1",
   "reaction_energy": -234,
   "barrier": 83,
   "type": "addition"
  },
  {
   "product": "CC[C@](C)(O)[C@@]1(C(=N)S)CO1",
   "reaction_energy": -180,
   "barrier": 108,
   "type": "addition"
  },
  {
   "product": "C[C@@H](O)[C@H](C)S/C(N)=C1/CO1",
   "reaction_energy": -94,
   "barrier": 191,
   "type": "addition"
  }
 ]
}